Calculated reactions and barriers (electronic energies, gas phase; reactants and products apart; closed-shell steps only; from a machine-learned potential)

CC(=C(C#[C:2]Cl)C1(C)CC1)[CH3:1]>>CC(C(=C=[CH:2]Cl)C1(C)CC1)=[CH2:1]
broken C1–H3; formed C2–H3
barrier 197 ± 3 kJ/mol, ΔE = -22 ± 3 kJ/mol

CC(=C(C#CCl)[C:2]1(C)C[CH2:3]1)[CH3:1]>>CC(/C(C#CCl)=[C:2](\C)C[CH3:3])=[CH2:1]
broken C1–H4, C2–C3; formed C3–H4
barrier 271 ± 3 kJ/mol, ΔE = -26 ± 3 kJ/mol

CC1([C:3](C#CCl)=[C:2](C)[CH3:1])CC1>>CC1([C@:3]2(C#CCl)[CH2:1][C@H:2]2C)CC1
broken C1–H4; formed C1–C3, C2–H4
barrier 301 ± 9 kJ/mol, ΔE = 42 ± 3 kJ/mol

CC(C)=[C:1](C#[C:2]Cl)[C:3]1(C)C[CH2:4]1>>CC(C)=[C:1]=C=[CH:2]Cl.C[C:3]1=[CH:4]C1
broken C1–C3, C4–H5; formed C2–H5
barrier 328 ± 3 kJ/mol, ΔE = 219 ± 3 kJ/mol

CC(=C(C#CCl)[C:2]1([CH3:3])CC1)[CH3:1]>>CC(C(C#CCl)=[C:2]1CC1)=[CH2:1].[CH4:3]
broken C1–H4, C2–C3; formed C3–H4
barrier 376 ± 3 kJ/mol, ΔE = 128 ± 3 kJ/mol

* * *

C/[CH:1]=C1\N=C[CH2:2]C=C1Br>>C[CH2:1]c1nc[cH:2]cc1Br
broken C2–H3; formed C1–H3
barrier 253 ± 3 kJ/mol, ΔE = -108 ± 3 kJ/mol

C/C=[C:1]1/C(Br)=C[CH2:4][CH:3]=[N:2]1>>CC=[C:1]=C(Br)C=[CH2:4].[N:2]#[CH:3]
broken C1–N2, C3–C4
barrier 293 ± 3 kJ/mol, ΔE = 188 ± 3 kJ/mol

C/[CH:1]=C1\N=[CH:2]CC=C1Br>>C[C@H:1]1C2=N[C@@H:2]1CC=C2Br
formed C1–C2
barrier 339 ± 3 kJ/mol, ΔE = 272 ± 3 kJ/mol

* * *

C[N:1](C(Br)=[O:2])[C:3](O)(SS)[OH:4]>>C/[N:1]=C(\Br)[OH:2].O[C:3](SS)=[O:4]
broken N1–C3, O4–H5; formed O2–H5
barrier 94 ± 3 kJ/mol, ΔE = 49 ± 3 kJ/mol

CN([C:1](Br)=[O:2])[C:3](O)([OH:4])[S:5]S>>CN([C:1](Br)([OH:2])[S:5]S)[C:3](O)=[O:4]
broken C3–S5, O4–H6; formed C1–S5, O2–H6
barrier 162 ± 3 kJ/mol, ΔE = -14 ± 3 kJ/mol

C[N:1](C(=O)Br)[C:2](O)(SS)[OH:3]>>C[NH:1]C(=O)Br.O[C:2](SS)=[O:3]
broken N1–C2, O3–H4; formed N1–H4
barrier 183 ± 3 kJ/mol, ΔE = -26 ± 3 kJ/mol

CN(C(=O)Br)[C:1](SS)([OH:2])[OH:3]>>CN(C(=O)Br)[C:1](SS)=[O:3].[OH2:2]
broken C1–O2, O3–H4; formed O2–H4
barrier 187 ± 3 kJ/mol, ΔE = 25 ± 3 kJ/mol

* * *

C=C[C@@:1]1(C)CCC[C@:2]1(CC)[CH3:3]>>C=C[CH:1](C)CCC[C:2](CC)=[CH2:3]
broken C1–C2, C3–H4; formed C1–H4
barrier 408 ± 2 kJ/mol, ΔE = 60 ± 2 kJ/mol

C=C[C@@]1(C)CC[CH2:1][C@:2]1(CC)[CH3:3]>>C=CC(C)(CC[CH3:1])[C:2](CC)=[CH2:3]
broken C1–C2, C3–H4; formed C1–H4
barrier 455 ± 2 kJ/mol, ΔE = 67 ± 2 kJ/mol

* * *

C[C@H]1[C:2]2=C(F)[C@@H:3]12.O=C(CO)S[CH3:1]>>C[C@H]1[C@@H:2]([CH2:1]SC(=O)CO)C(F)=[CH:3]1
broken C1–H4, C2–C3; formed C1–C2, H4–C2
barrier 70 ± 4 kJ/mol, ΔE = -313 ± 4 kJ/mol

CS[C:1](CO)=[O:2].C[C@H]1[C:3]2=C(F)[C@@H:4]12>>CS[C@H:1](CO)[O:2][C@:3]12C(F)=[C:4]1[C@H]2C
broken C4–H5; formed C1–H5, O2–C3
barrier 176 ± 4 kJ/mol, ΔE = -19 ± 4 kJ/mol

C[C@H:2]1[C:3]2=C(F)[C@@H:4]12.C[S:1]C(=O)CO>>C[S+:1](C(=O)CO)/[CH:4]=C(F)\[C-:3]=[CH:2]\C
broken C2–C4, C3–C4; formed S1–C4
barrier 183 ± 4 kJ/mol, ΔE = -52 ± 4 kJ/mol

CS[C:1](CO)=[O:2].C[C@H]1C2=[C:3](F)[C@H:4]21>>CS[C@H:1](CO)[O:2][C@@:3]1(F)C2=[C:4]1[C@H]2C
broken C4–H5; formed C1–H5, O2–C3
barrier 199 ± 4 kJ/mol, ΔE = 59 ± 4 kJ/mol

* * *

C[O:1][CH2:2]C(F)=[C:3]=O>>C[O:1][C:3](=O)C(F)=[CH2:2]
broken O1–C2; formed O1–C3
barrier 164 ± 2 kJ/mol, ΔE = -161 ± 2 kJ/mol

O=[C:4]=C(F)[CH2:3][O:2][CH3:1]>>O=[CH:4]C(F)=[CH2:3].[CH2:1]=[O:2]
broken C1–H5, O2–C3; formed C4–H5
barrier 200 ± 2 kJ/mol, ΔE = -21 ± 2 kJ/mol

CO[CH2:1]C(F)=[C:2]=[O:3]>>CO[CH:1]1C(F)=[C:2]1[OH:3]
broken C1–H4; formed C1–C2, O3–H4
barrier 388 ± 2 kJ/mol, ΔE = 124 ± 2 kJ/mol

* * *

CCC(=C=O)[C:1](=[NH:2])[F:3]>>CCC(=C=O)[C:1]#[N:2].[FH:3]
broken C1–F3, N2–H4; formed F3–H4
barrier 217 ± 2 kJ/mol, ΔE = 28 ± 2 kJ/mol

N=C(F)[C:2](C[CH3:1])=[C:3]=O>>N=C(F)[C:2]1([CH:3]=O)C[CH2:1]1
broken C1–H4; formed C1–C2, C3–H4
barrier 266 ± 9 kJ/mol, ΔE = 24 ± 2 kJ/mol

CC[C:1](=C=[O:2])[C:3](F)=[NH:4]>>CC[C:1]#C[OH:2].F[C:3]#[N:4]
broken C1–C3, N4–H5; formed O2–H5
barrier 319 ± 3 kJ/mol, ΔE = 292 ± 2 kJ/mol

N=C(F)C([CH2:2][CH3:1])=[C:3]=O>>N=C(F)C(=[CH2:2])[C:3](=O)[CH3:1]
broken C1–C2; formed C1–C3
barrier 363 ± 2 kJ/mol, ΔE = -9 ± 2 kJ/mol

N=C(F)[C:3](=C=O)[CH2:2][CH3:1]>>N=C(F)[CH:3]=C=O.[CH2:1]=[CH2:2]
broken C1–H4, C2–C3; formed C3–H4
barrier 396 ± 2 kJ/mol, ΔE = 112 ± 2 kJ/mol

* * *

S=C=[C:5]=[C:4]1C[CH2:3][CH:2]1[OH:1]>>S=C=[CH:5][C:4]1([CH:2]=[O:1])C[CH2:3]1
broken O1–H6, C2–C3; formed C3–C4, C5–H6
barrier 126 ± 3 kJ/mol, ΔE = -69 ± 2 kJ/mol

S=[C:4]=C=[C:3]1CC[CH:2]1[OH:1]>>S=[CH:4]C#[C:3]CC[CH:2]=[O:1]
broken O1–H5, C2–C3; formed C4–H5
barrier 171 ± 2 kJ/mol, ΔE = -44 ± 2 kJ/mol

S=C=C=C1C[CH2:3][CH:2]1[OH:1]>>S=C=C=C(C[CH3:3])[CH:2]=[O:1]
broken O1–H4, C2–C3; formed C3–H4
barrier 336 ± 2 kJ/mol, ΔE = -64 ± 2 kJ/mol